Calculated barriers (gas phase, no zero-point energy; closed-shell steps only)

{
 "reactant": "FP([SiH3])C1=CONC1",
 "reactions_ev": [
  {
   "product": "O=CC1(P(F)[SiH3])CN1",
   "barrier": 1.35,
   "error": 0.09,
   "type": "[1,3] shift of a group"
  },
  {
   "product": "F/P=C1\\CNOC1[SiH3]",
   "barrier": 1.8,
   "error": 0.03,
   "type": "[1,3] shift of a group"
  }
 ]
}
{
 "reactant": "C=CC(CC1CC1)N=C",
 "reactions_ev": [
  {
   "product": "C#N.C/C=C/CC1CC1",
   "barrier": 1.91,
   "error": 0.03,
   "type": "loss of hydrogen cyanide"
  },
  {
   "product": "C1CC1C[C@H]1[C@@H]2CCN21",
   "barrier": 2.7,
   "error": 0.09
  },
  {
   "product": "C=C[C-](CC1CC1)[NH+]=C",
   "barrier": 2.92,
   "error": 0.03,
   "type": "[1,2] hydrogen shift"
  },
  {
   "product": "C#C.C/N=C/CC1CC1",
   "barrier": 2.99,
   "error": 0.03,
   "type": "loss of acetylene"
  },
  {
   "product": "C=N/C(=C/C)CC1CC1",
   "barrier": 3.57,
   "error": 0.03,
   "type": "[1,3] hydrogen shift"
  },
  {
   "product": "C=CC(/C=C/CC)N=C",
   "barrier": 3.6,
   "error": 0.03
  }
 ]
}
{
 "reactant": "O[C@H]1CO[C@H]1S",
 "reactions_ev": [
  {
   "product": "OCC(O)C=S",
   "barrier": 1.37,
   "error": 0.02
  },
  {
   "product": "C=CO.O=CS",
   "barrier": 2.63,
   "error": 0.02,
   "type": "retro-[2+2] cycloaddition"
  },
  {
   "product": "COC(S)C=O",
   "barrier": 2.94,
   "error": 0.02
  },
  {
   "product": "O.SC1C=CO1",
   "barrier": 3.55,
   "error": 0.02,
   "type": "loss of water"
  }
 ]
}
{
 "reactant": "C#CC(C)CC(C)(C)N",
 "reactions_ev": [
  {
   "product": "C#CC(C)C=C(C)C.N",
   "barrier": 3.26,
   "error": 0.03,
   "type": "loss of ammonia"
  },
  {
   "product": "CC1C=CNC(C)(C)C1",
   "barrier": 3.43,
   "error": 0.09
  },
  {
   "product": "CC=C=CCC(C)(C)N",
   "barrier": 3.55,
   "error": 0.09,
   "type": "[1,3] shift of a group"
  },
  {
   "product": "C#CC(C)C.CC(C)=N",
   "barrier": 4.41,
   "error": 0.03
  },
  {
   "product": "C=C1CC1CC(C)(C)N",
   "barrier": 4.49,
   "error": 0.03
  },
  {
   "product": "C#C.C/C=C/C(C)(C)N",
   "barrier": 4.57,
   "error": 0.03,
   "type": "loss of acetylene"
  }
 ]
}
{
 "reactant": "C=NC#CC(N)CN",
 "reactions_ev": [
  {
   "product": "C=N.C=NC=C=CN",
   "barrier": 2.16,
   "error": 0.02
  },
  {
   "product": "NC1[C-]=C=NC[NH2+]C1",
   "barrier": 2.18,
   "error": 0.02,
   "type": "ring closure (ring of 7)"
  },
  {
   "product": "NCC1[C-]=C=NC[NH2+]1",
   "barrier": 2.34,
   "error": 0.03,
   "type": "ring closure (ring of 6)"
  },
  {
   "product": "C=C(C#N)C(N)CN",
   "barrier": 2.45,
   "error": 0.02,
   "type": "[1,3] shift of a group"
  },
  {
   "product": "CN=C=C1[C@H](N)[C@H]1N",
   "barrier": 2.87,
   "error": 0.03
  },
  {
   "product": "CN=C=C=C(N)CN",
   "barrier": 2.98,
   "error": 0.02,
   "type": "[1,5] hydrogen shift"
  },
  {
   "product": "C=NC1C=C(N)CN1",
   "barrier": 3.21,
   "error": 0.03
  },
  {
   "product": "C#CN=C.N=CCN",
   "barrier": 3.28,
   "error": 0.03
  }
 ]
}
{
 "reactant": "CN(PCl)C1=C(O)C1",
 "reactions_ev": [
  {
   "product": "C/[N+](=P\\Cl)[C-]1CC1O",
   "barrier": 2.03,
   "error": 0.03,
   "type": "[1,4] hydrogen shift"
  },
  {
   "product": "CC(=C=O)N(C)PCl",
   "barrier": 2.63,
   "error": 0.03
  },
  {
   "product": "C=C(C=O)N(C)PCl",
   "barrier": 2.78,
   "error": 0.02
  }
 ]
}